[R]CC(=O)C=CO (ring closure (ring of 4)): calculated barriers against R (gas phase, no zero-point energy; closed-shell steps only; lowest routes found)

R = vinyl: C=CCC(=O)/C=C\O → C=CCC1=CC(O)O1

| R | barrier (kJ/mol) | reaction energy (kJ/mol) |
|---|---|---|
| trifluoromethyl | 231 ± 3 | +133 ± 3 |
| bromo | 233 ± 2 | +136 ± 2 |
| chloromethyl | 236 ± 2 | +137 ± 2 |
| vinyl | 238 ± 1 | +135 ± 1 |
| fluoromethyl | 239 ± 2 | +136 ± 2 |